Calculated reaction energies (gas phase, no zero-point energy; reactants and products apart; closed-shell steps only)

Start: CO/C(O)=C\OC(Cl)Br

| product | reaction energy (kJ/mol) | kind |
|---|---|---|
| CO.O=C=COC(Cl)Br | +93 ± 3 | loss of methanol |
| COC(=O)COC(Cl)Br | -119 ± 3 | [1,3] hydrogen shift |
| CO/C(O)=C\Br.O=CCl | -9 ± 3 |  |
| C=C(O)OC.O=C(Cl)Br | -44 ± 3 |  |

---

Start: CC/C=C(\C)NC

| product | reaction energy (kJ/mol) | kind |
|---|---|---|
| CCC/C(C)=N/C | -14 ± 2 | [1,3] hydrogen shift |

---

Start: C=C1[C@H](C)C[C@@H](Br)O[C@H]1C

| product | reaction energy (kJ/mol) | kind |
|---|---|---|
| Br.C=C1[C@H](C)C=CO[C@H]1C | +79 ± 3 | loss of hydrogen bromide |
| C/C=C(/C)C(C)CC(=O)Br | -26 ± 3 |  |
| C=C([C@H](C)O)[C@H](C)/C=C/Br | +75 ± 3 |  |
| C=C(C(C)=O)C(C)CCBr | -8 ± 3 |  |
| C=CO[C@H](Br)C[C@@H](C)C=C | +95 ± 3 |  |

---

Start: C=C/C(N)=C(/C)N

| product | reaction energy (kJ/mol) | kind |
|---|---|---|
| C/C=C(/N)C(C)=N | -17 ± 2 | [1,5] hydrogen shift |
| C=C[C-]([NH3+])C(=C)N | +187 ± 2 | [1,4] hydrogen shift |

---

Start: NC1N=CS1

| product | reaction energy (kJ/mol) | kind |
|---|---|---|
| N/C=N/C=S | -56 ± 2 | ring opening |
| C#N.NC=S | -18 ± 2 | retro-[2+2] cycloaddition |

---

Start: CCO/C(CC)=N/OCF

| product | reaction energy (kJ/mol) | kind |
|---|---|---|
| C=C.CCC(=O)NOCF | +66 ± 3 | loss of ethylene |
| C=C.CC/C(O)=N\OCF | +77 ± 3 | loss of ethylene |

---

Start: CCC1N=CS1.O=C=C(F)CP

| product | reaction energy (kJ/mol) | kind |
|---|---|---|
| CCC1=NC(O/C=C(/F)CP)S1 | -109 ± 4 | addition |
| CCC1=N[C@H]([C@](F)(C=O)CP)S1 | -175 ± 4 | addition |

---

Start: CC(=C=O)OC1=NP1

| product | reaction energy (kJ/mol) | kind |
|---|---|---|
| C/C(OC#N)=C1\OP1 | -32 ± 3 |  |
| C=C=C=O.O=C1NP1 | +67 ± 2 |  |

---

Start: C[C@H]1N=N[C@@](F)([C@H](N)S)C1=O

| product | reaction energy (kJ/mol) | kind |
|---|---|---|
| C[C@H]1N=N[C@@](F)([C@H]([NH3+])[S-])C1=O | +57 ± 3 | [1,3] hydrogen shift |
| C[C@H]1N=[NH+][C@@](F)([C@H](N)[S-])C1=O | +124 ± 3 | [1,4] hydrogen shift |
| CC1N=NC(F)=C1O.N=CS | +107 ± 3 |  |
| CC1NN=C(F)C1=O.N=CS | +51 ± 3 |  |
| C/C=C1\O[C@]1(F)[C@H](N)S.N#N | -49 ± 3 | loss of nitrogen |
| C[C@H]1N=N[C@@](F)(C=N)C1=O.S | +84 ± 3 | loss of hydrogen sulfide |
| CC1=NN=C(C(N)S)C1=O.F | +17 ± 3 | loss of hydrogen fluoride |

---

Start: C=C(S)C(C)O.C=C=C(O)Cl

| product | reaction energy (kJ/mol) | kind |
|---|---|---|
| C=C[C@](O)(Cl)CC(=S)[C@H](C)O | -196 ± 3 | addition |
| C/C(CC(=S)C(C)O)=C(\O)Cl | -204 ± 3 | addition |
| C=C(S)C(C)O/C(C)=C(/O)Cl | -140 ± 3 | addition |

---

Start: CC1=CC=C=CC1C

| product | reaction energy (kJ/mol) | kind |
|---|---|---|
| C#C/C=C\C(C)=C\C | -44 ± 1 | ring opening |
| C[C@H]1C=C2C=C[C@]21C | +114 ± 1 | ring closure (ring of 4) |

---

Start: C[C@H]1CC[C@@H](CO)C1

| product | reaction energy (kJ/mol) | kind |
|---|---|---|
| C=C1CCC(C)C1.O | +40 ± 1 | loss of water |
| C=O.CC1CCCC1 | +83 ± 1 | loss of formaldehyde |
| C[C@H]1CCC[C@@H](O)C1 | -36 ± 1 |  |
| C[C@@H]1CC[C@H](O)CC1 | -34 ± 1 |  |